[1,2] hydrogen shift, calculated (gas phase, no zero-point energy; closed-shell steps only)

(reaction energy; kcal/mol)
O=c1occ(CF)o1>>O=C1O[C]C(CF)O1  45.1 ± 0.6
C#CC(=S)C[OH+][BH2-]C(=O)SCC>>C#CC(=S)C[OH+][BH2-]C(=O)[SH+][CH-]C  67.0 ± 0.8
NC#COC(F)Cl>>N=C[C]OC(F)Cl  22.0 ± 0.5
C=CC(F)N=C>>C=C[C-](F)[NH+]=C  27.2 ± 0.4
CCO/C(Br)=C/N>>CCOC(Br)[C]N  25.8 ± 0.5
[O-]/C(=C/C1=CCP=[NH+]1)OCO>>O=C(/C=C1\CC=PN1)OCO  -32.7 ± 2.2